Loss of carbon monoxide: 6 computed examples (gas phase, no zero-point energy; products apart; closed-shell steps only; ±3 kJ/mol)

barrier, reaction energy in kJ/mol
- COC(=O)C(C)C(C)(C)SC → COC(C)C(C)(C)SC.[C-]#[O+]: 433, 107
- C/C=N\C(=O)C=O → CCN=C=O.[C-]#[O+]: 137, -71
- C/C=C(\OC)OCOC=O → C/C=C(\OC)OCO.[C-]#[O+]: 285, 35
- C=C(C)CC(CC)SC=O → C=C(C)CC(S)CC.[C-]#[O+]: 258, 28
- N[C@H](O)[C@]1(N)C[C@@H](F)OC1=O → N=C(C[C@H](O)F)[C@H](N)O.[C-]#[O+]: 303, 86
- C[Si]1(C)COC1=O → C=[Si](C)CO.[C-]#[O+]: 293, 183